Loss of acetaldehyde, calculated (gas phase, no zero-point energy; closed-shell steps only)

(barrier; kcal/mol)
CC(C)OC(C)Br>>CC(C)Br.CC=O  58.5 ± 0.6
CCON=C=C=NOC[SiH3]>>CC=O.N#C/C=N\OC[SiH3]  21.9 ± 0.7
CC(=O)N(C)C(C)CN>>C/N=C(\C)CN.CC=O  83.6 ± 0.6
C=C(C=N)NOCC>>CC(=N)C=N.CC=O  32.0 ± 0.6
CC(O)C#CSC(=N)Cl>>C#CSC(=N)Cl.CC=O  76.1 ± 0.6
OC1OCCO1>>CC=O.O=CO  69.2 ± 0.2